Computed reactant, transition state and product (gas phase, no zero-point energy; ±0.5 kcal/mol)

C#CC(C)(NC)SC → C=C=C(C)NC.C=S

Reactant (Å):
C 0.93 0.91 -2.58
C 0.51 0.31 -1.62
C 0.01 -0.40 -0.44
C -0.35 -1.84 -0.79
N -1.15 0.32 0.04
C -1.72 -0.13 1.30
S 1.42 -0.54 0.77
C 1.72 1.21 1.08
H 1.29 1.42 -3.43
H 0.50 -2.34 -1.25
H -1.19 -1.84 -1.48
H -0.63 -2.39 0.11
H -0.94 1.31 0.08
H -2.49 0.57 1.60
H -2.19 -1.10 1.17
H -0.98 -0.22 2.11
H 1.93 1.73 0.15
H 2.59 1.27 1.73
H 0.87 1.67 1.58

Transition state (Å), 38.1 kcal/mol above it:
C 1.22 1.40 -1.58
C 0.28 0.58 -1.36
C -0.42 -0.27 -0.53
C -0.23 -1.76 -0.68
N -1.64 0.15 -0.04
C -2.22 -0.57 1.09
S 1.20 0.04 1.33
C 2.30 1.23 0.83
H 1.61 1.99 -2.39
H 0.74 -1.96 -1.12
H -1.01 -2.16 -1.31
H -0.27 -2.25 0.29
H -1.67 1.15 0.08
H -3.16 -0.08 1.35
H -2.45 -1.59 0.80
H -1.56 -0.58 1.96
H 1.89 1.49 -0.46
H 3.32 0.91 0.63
H 2.20 2.22 1.25

Product (Å), at 20.9 kcal/mol:
C 1.27 1.42 -1.56
C 0.37 0.56 -1.15
C -0.56 -0.30 -0.78
C -0.35 -1.78 -0.91
N -1.81 0.13 -0.29
C -2.32 -0.55 0.89
S 1.51 0.06 1.82
C 2.68 1.16 1.69
H 1.26 1.83 -2.56
H 0.58 -1.98 -1.42
H -1.18 -2.22 -1.47
H -0.32 -2.25 0.08
H -1.82 1.13 -0.18
H -3.25 -0.06 1.18
H -2.55 -1.59 0.66
H -1.63 -0.52 1.74
H 2.07 1.75 -0.90
H 3.66 0.91 1.30
H 2.52 2.20 1.98

Bond lengths, start to saddle to product (Å; atoms in order): C3–S7 1.86, 2.48, 3.34; C8–H17 1.09, 1.38, 2.72; C1–H17 3.02, 1.31, 1.09


N#C[CH-][SiH3] → N#CC[SiH2-] ([1,2] hydrogen shift)

Reactant (Å):
C 0.06 -0.82 0.12
C 1.41 -1.14 -0.02
N 2.55 -1.38 -0.13
Si -0.60 0.82 -0.08
H -0.62 -1.65 0.29
H -0.10 1.89 0.84
H -0.44 1.50 -1.42
H -2.08 0.79 0.14

Transition state (Å), 54.6 kcal/mol above it:
C -0.13 -0.67 0.02
C 1.18 -1.09 0.33
N 2.27 -1.39 0.64
Si -0.72 1.05 -0.40
H -0.83 -1.48 -0.17
H 0.20 1.95 0.36
H -0.52 1.53 -1.83
H -1.26 0.10 0.78

Product (Å), at 4.4 kcal/mol:
C -0.42 -0.53 0.22
C 0.98 -0.87 0.29
N 2.11 -1.14 0.34
Si -0.88 1.26 -0.53
H -0.93 -1.29 -0.37
H 0.14 2.03 0.30
H 0.01 1.13 -1.76
H -0.83 -0.58 1.23

Bond lengths, start to saddle to product (Å; atoms in order): Si4–H8 1.49, 1.60, 2.55; C1–H8 2.68, 1.56, 1.09